[R]c1ccco1 with hydrogen cyanide (addition): computed barriers against R (gas phase, electronic energies; relative to separate molecules; lowest routes found; machine-learned potential, ±3 kJ/mol)

R = isopropyl: C#N.CC(C)c1ccco1 → CC(C)C1(C#N)C=CCO1

barrier, reaction energy (kJ/mol)
cyclobutyl: 177, -23
isopropenyl: 188, -2
fluoromethyl: 190, -18
dihydroxyboryl: 214, 2
cyclopropyl: 177, -19
difluoromethyl: 194, -19
4-fluorophenyl: 189, -2
aminomethyl: 178, -26
isopropyl: 171, -23
dimethylphosphino: 185, -16
trimethylsilyl: 180, -11
bromo: 193, -37
chloro: 193, -30
methyl: 176, -19
acetyl: 206, 3
formyl: 207, 8